Partners for CC(=O)OC=O: lowest calculated barriers found (electronic energies, gas phase; reactants and products apart)

| partner | products | barrier (kcal/mol) | reaction energy (kcal/mol) |
|---|---|---|---|
| 2-methoxybutadiene | CO/C(C)=C/CCC(=O)OC=O | 52 ± 2 | -22 ± 1 |
| pyridine | C[C@]1(OC=O)O[C@@H]2C=C[C@H]1C=N2 | 42 ± 1 | +20 ± 1 |
| hydrogen bromide | CC(=O)O.O=CBr | 11 ± 1 | -3 ± 1 |
| cyclopentadiene | C[C@]1(OC=O)O[C@@H]2C=C[C@H]1C2 | 25 ± 1 | -5 ± 1 |
| furan | C[C@]1(OC=O)O[C@H]2C=C[C@@H]1O2 | 33 ± 1 | +9 ± 1 |
| N,N-dimethylvinylamine | C=C(OC=O)OC(C)N(C)C | 25 ± 1 | +2 ± 1 |
| phosphaethene | CC(=O)OPCC=O | 23 ± 1 | -35 ± 1 |
| boron trifluoride | CC(=O)OB(F)F.O=CF | 22 ± 1 | +6 ± 1 |
| pyrrole | CC(=O)O[C@H]1NC=C[C@H]1C=O | 37 ± 1 | +4 ± 1 |
| imidazole | C[C@]1(OC=O)O[C@H]2C=N[C@@H]1N2 | 39 ± 1 | +20 ± 1 |